Easiest computed reactions found for O=CC1C=CCC1, by partner (gas phase, electronic energies; relative to separate molecules; from a machine-learned potential)

ozone: O=C[C@H]1CC[C@H]2OOO[C@@H]12, barrier 1.1 ± 0.4 kcal/mol, ΔE -58.6 ± 0.4 kcal/mol
hydroxyborane: OBOCC1C=CCC1, barrier 14.6 ± 0.6 kcal/mol, ΔE -52.9 ± 0.6 kcal/mol
isoprene: CC1=CC[C@H]2CC[C@@H](C=O)[C@H]2C1, barrier 23.9 ± 0.5 kcal/mol, ΔE -41.6 ± 0.5 kcal/mol
1-methoxybutadiene: CO[C@H]1C=CC[C@H]2[C@@H]1CC[C@@H]2C=O, barrier 24.1 ± 0.5 kcal/mol, ΔE -37.8 ± 0.5 kcal/mol
pyridine: O=C[C@H]1CC[C@H]2[C@@H]3C=C[C@@H](N=C3)[C@H]21, barrier 29.9 ± 0.9 kcal/mol, ΔE -4.7 ± 0.9 kcal/mol
methanol: CO[C@H](O)[C@H]1C=CCC1, barrier 30.8 ± 0.4 kcal/mol, ΔE -15.0 ± 0.4 kcal/mol
formic acid: O=CO[C@H]1CC[C@H](C=O)C1, barrier 31.6 ± 0.4 kcal/mol, ΔE -16.0 ± 0.4 kcal/mol
ammonia: N[C@H](O)[C@@H]1C=CCC1, barrier 31.7 ± 0.6 kcal/mol, ΔE -10.4 ± 0.6 kcal/mol
phenol: O=C[C@H]1CC[C@H]([C@@H]2C=CC=CC2=O)C1, barrier 33.0 ± 0.6 kcal/mol, ΔE -4.3 ± 0.6 kcal/mol
hydrogen sulfide: O[C@H](S)[C@@H]1C=CCC1, barrier 35.0 ± 0.6 kcal/mol, ΔE -12.6 ± 0.6 kcal/mol